Calculated reactions (electronic energies, gas phase; machine-learned potential, ±2 kJ/mol)

**CC(F)C(C)(C)Cl**

| product | barrier (kJ/mol) | kind |
|---|---|---|
| CC(Cl)C(C)(C)F | 230 |  |
| C=C(C)C(C)F.Cl | 231 | loss of hydrogen chloride |
| CC(C)=C(C)F.Cl | 238 | loss of hydrogen chloride |
| C=CC(C)(C)Cl.F | 254 | loss of hydrogen fluoride |
| C[C@@H](CCl)[C@H](C)F | 297 |  |
| C[C@H]1C[C@@]1(C)Cl.F | 354 | loss of hydrogen fluoride |